Calculated start, saddle point and product (gas phase, no zero-point energy; ±3 kJ/mol)

C/N=C1/C(C#N)=NCC1O → C/N=C1/[C-](C#N)[NH+]=CC1O ([1,2] hydrogen shift)

Start (Å)
C -1.53 -1.66 0.72
N -0.71 -0.57 1.22
C -0.04 0.12 0.40
C 0.82 1.25 0.81
C 1.04 1.61 2.18
N 1.19 1.88 3.30
N 1.36 1.90 -0.15
C 0.93 1.29 -1.42
C 0.12 0.04 -1.11
O 0.89 -1.09 -1.48
H -1.05 -2.60 0.99
H -1.70 -1.63 -0.36
H -2.49 -1.63 1.23
H 1.81 1.04 -2.01
H 0.36 2.04 -1.97
H -0.85 0.04 -1.62
H 0.43 -1.89 -1.20

Saddle point (Å), 281 kJ/mol above the start
C -1.46 -1.76 0.68
N -0.73 -0.62 1.21
C -0.03 0.08 0.40
C 0.74 1.25 0.79
C 0.81 1.83 2.07
N 0.85 2.30 3.13
N 1.36 1.78 -0.27
C 0.99 1.13 -1.45
C 0.15 -0.08 -1.12
O 0.89 -1.23 -1.49
H -0.92 -2.67 0.93
H -1.63 -1.73 -0.40
H -2.42 -1.81 1.18
H 1.61 1.25 -2.32
H 0.81 2.48 -1.02
H -0.82 -0.06 -1.63
H 0.42 -2.01 -1.18

Product (Å), 93 kJ/mol from the start
C -1.40 -1.86 0.68
N -0.80 -0.64 1.19
C -0.13 0.09 0.38
C 0.53 1.32 0.73
C 0.64 1.99 1.96
N 0.74 2.57 2.96
N 1.09 1.81 -0.41
C 0.93 1.08 -1.50
C 0.15 -0.14 -1.12
O 0.94 -1.29 -1.40
H -0.77 -2.71 0.92
H -1.59 -1.85 -0.41
H -2.36 -2.01 1.18
H 1.36 1.35 -2.44
H 1.61 2.68 -0.41
H -0.80 -0.19 -1.67
H 0.45 -2.06 -1.11

Changing bonds at start, saddle and product (Å; atoms numbered as listed): C8–H15 1.09, 1.44, 2.05; N7–H15 2.08, 1.17, 1.01


COC(=C=C1CP1)ON → COC#CC1=PC1.NO

Start (Å)
C 0.39 0.52 -2.77
O -0.07 -0.38 -1.77
C 0.31 -0.06 -0.51
C -0.53 -0.06 0.50
C -1.34 0.02 1.50
C -2.04 -0.73 2.54
P -2.43 1.10 2.47
O 1.61 0.31 -0.32
N 2.49 -0.75 -0.79
H -0.12 0.23 -3.69
H 1.47 0.43 -2.91
H 0.14 1.55 -2.51
H -2.85 -1.39 2.23
H -1.46 -1.09 3.38
H -1.43 1.48 3.40
H 2.79 -1.20 0.07
H 3.29 -0.22 -1.12

Saddle point (Å), 241 kJ/mol above the start
C 0.72 0.78 -2.73
O 0.32 -0.42 -2.06
C -0.24 -0.24 -0.87
C -1.36 -0.64 -0.31
C -1.63 -0.37 0.99
C -1.60 -1.00 2.31
P -1.46 0.90 2.17
O 0.69 0.54 0.04
N 1.81 -0.27 0.49
H 0.90 0.50 -3.76
H 1.64 1.17 -2.29
H -0.07 1.53 -2.68
H -2.54 -1.33 2.73
H -0.75 -1.63 2.57
H 0.01 0.75 0.93
H 1.40 -0.90 1.17
H 2.37 0.40 1.01

Product (Å), 72 kJ/mol from the start
C 0.21 0.32 -2.92
O -0.23 -0.85 -2.18
C -0.62 -0.59 -0.98
C -0.98 -0.39 0.16
C -1.37 -0.16 1.48
C -1.79 -0.97 2.65
P -1.65 0.91 2.72
O 1.78 1.35 -0.13
N 2.46 0.21 0.41
H 0.52 -0.07 -3.89
H 1.04 0.79 -2.40
H -0.62 1.01 -3.03
H -2.78 -1.41 2.63
H -1.04 -1.56 3.16
H 0.91 1.37 0.28
H 1.80 -0.57 0.36
H 2.59 0.40 1.40

Bond lengths, start to saddle to product (Å; atoms in order): C3–O8 1.37, 1.52, 3.20; P7–H15 1.41, 1.93, 3.56; O8–H15 4.95, 1.14, 0.96


C[C@@]12CN[C@]1(ON)N2 → CC1=[NH+][C-](ON)NC1 (ring opening)

Start (Å)
C -0.96 0.63 -1.51
C -0.65 -0.25 -0.35
C -0.69 -1.77 -0.29
N 0.32 -1.77 0.85
C 0.34 -0.32 0.74
O 1.51 0.29 1.09
N 1.39 1.71 0.90
N -0.99 0.16 1.08
H -0.63 1.65 -1.30
H -2.03 0.65 -1.71
H -0.45 0.28 -2.41
H -1.64 -2.21 0.01
H -0.30 -2.25 -1.18
H 1.20 -2.12 0.49
H 1.63 2.09 1.81
H 2.16 1.94 0.28
H -0.91 1.18 1.06

Saddle point (Å), 133 kJ/mol above the start
C -0.58 0.42 -1.55
C -1.33 -0.20 -0.38
C -1.03 -1.68 -0.16
N 0.20 -1.61 0.70
C 0.21 -0.23 0.85
O 1.41 0.36 0.73
N 1.36 1.74 1.13
N -1.00 0.34 1.02
H -0.64 1.51 -1.50
H -1.08 0.12 -2.47
H 0.49 0.14 -1.67
H -1.81 -2.21 0.37
H -0.80 -2.19 -1.09
H 1.04 -1.95 0.25
H 2.03 1.78 1.90
H 1.79 2.22 0.35
H -0.95 1.35 1.07

Product (Å), 26 kJ/mol from the start
C -1.16 0.40 -1.86
C -1.46 -0.15 -0.47
C -0.90 -1.56 -0.32
N 0.53 -1.34 0.10
C 0.56 -0.13 0.67
O 1.62 0.19 1.42
N 1.56 1.59 1.78
N -0.52 0.56 0.45
H -1.49 1.43 -1.95
H -1.71 -0.18 -2.61
H -0.09 0.37 -2.15
H -1.38 -2.14 0.47
H -0.94 -2.12 -1.25
H 1.17 -2.06 0.41
H 1.72 1.56 2.78
H 2.39 1.97 1.36
H -0.59 1.51 0.75

Changing bonds at start, saddle and product (Å; atoms numbered as listed): C2–C5 1.47, 1.97, 2.32